Computed barriers and reaction energies (electronic energies, gas phase; closed-shell steps only; ±0.6 kcal/mol)

reactant: CC(/C(Cl)=N\[CH2:2][CH3:3])=[CH2:1]
product: C/C(=C(\Cl)N=[CH2:2])[CH2:1][CH3:3]
bonds: broken C2-C3; formed C1-C3
barrier: 70.0 kcal/mol
reaction energy: -0.9 kcal/mol